Calculated reaction path (gas phase, electronic energies; ±0.6 kcal/mol)

O=CC(C(F)=S)=C1CC1 → C=C1COC=C1C(F)=S ([1,5] shift of a group)

14
reactant, positions in Å
O -1.83 -1.82 0.16
C -0.66 -1.90 0.46
C 0.30 -0.77 0.27
C 1.72 -0.93 0.59
F 1.96 -2.15 1.11
S 2.93 0.11 0.40
C -0.16 0.39 -0.21
C 0.10 1.76 -0.61
C -1.30 1.15 -0.67
H -0.25 -2.82 0.90
H 0.64 1.91 -1.54
H 0.32 2.48 0.17
H -1.71 0.90 -1.64
H -2.03 1.46 0.06

14
transition state, 22.6 kcal/mol above the reactant
O -1.82 -1.58 0.01
C -0.69 -1.67 0.51
C 0.29 -0.62 0.41
C 1.60 -0.74 0.93
F 1.77 -1.90 1.60
S 2.87 0.28 0.80
C -0.10 0.41 -0.46
C 0.50 1.59 -0.90
C -1.45 0.68 -0.74
H -0.40 -2.59 1.02
H 0.13 2.08 -1.79
H 1.27 2.07 -0.31
H -1.75 1.07 -1.70
H -2.18 0.67 0.06

14
product, -25.2 kcal/mol relative to the reactant
O -1.73 -1.15 -0.10
C -0.57 -1.48 0.47
C 0.41 -0.55 0.37
C 1.72 -0.74 0.92
F 1.83 -1.95 1.51
S 2.99 0.26 0.92
C -0.14 0.58 -0.38
C 0.42 1.73 -0.77
C -1.57 0.17 -0.67
H -0.54 -2.44 0.95
H -0.15 2.45 -1.33
H 1.45 1.96 -0.52
H -1.79 0.10 -1.73
H -2.30 0.83 -0.19

Bond lengths, start to saddle to product (Å; atoms in order): C8-C9 1.53, 2.15, 2.53; O1-C9 3.14, 2.41, 1.45


C=CC/C(=N/C)C(=O)S → C/N=C1/CC(C)OC1=S

18
reactant, positions in Å
C 0.85 -0.77 -2.71
C 0.06 0.01 -1.98
C 0.56 0.91 -0.89
C 0.07 0.50 0.47
N 0.88 0.16 1.38
C 0.40 -0.20 2.70
C -1.44 0.57 0.65
O -2.02 1.62 0.75
S -2.33 -0.97 0.63
H 0.45 -1.40 -3.49
H 1.92 -0.80 -2.55
H -1.01 0.02 -2.18
H 1.65 0.90 -0.85
H 0.22 1.94 -1.07
H 0.64 -1.25 2.89
H -0.67 -0.05 2.87
H 0.95 0.39 3.43
H -1.26 -1.75 0.48

18
transition state, 41.5 kcal/mol above the reactant
C -0.23 -0.92 -2.16
C -0.10 0.45 -1.85
C 0.82 0.89 -0.77
C 0.28 0.43 0.61
N 1.03 0.45 1.63
C 0.47 0.04 2.91
C -1.16 0.01 0.40
O -1.82 0.80 -0.28
S -1.50 -1.66 0.54
H -0.79 -1.17 -3.05
H 0.67 -1.51 -2.00
H -0.70 1.18 -2.36
H 1.81 0.44 -0.88
H 0.92 1.97 -0.75
H 0.89 -0.93 3.16
H -0.61 -0.03 2.92
H 0.80 0.76 3.66
H -0.87 -1.37 -1.20

18
product, -11.9 kcal/mol relative to the reactant
C -0.03 -0.40 -2.82
C -0.25 0.22 -1.47
C 0.94 0.23 -0.53
C 0.28 0.10 0.81
N 0.79 0.55 1.88
C 0.12 0.43 3.17
C -1.03 -0.60 0.55
O -1.26 -0.57 -0.77
S -2.03 -1.36 1.58
H -0.97 -0.46 -3.38
H 0.68 0.19 -3.40
H -0.67 1.23 -1.58
H 1.57 -0.64 -0.72
H 1.54 1.13 -0.60
H 0.16 -0.60 3.52
H -0.93 0.72 3.12
H 0.64 1.07 3.87
H 0.37 -1.41 -2.71

Bond lengths, start to saddle to product (Å; atoms in order): S9-H18 1.34, 1.87, 4.91; C1-H18 3.94, 1.24, 1.09; C2-O8 3.80, 2.35, 1.46


CC[C@@H](CC=O)[C@@H](C)O → CC[C@H]1C[C@H](O)O[C@@H]1C

23
reactant, positions in Å
C -0.39 0.73 -2.35
C 0.46 -0.16 -1.46
C -0.09 -0.28 -0.02
C -0.25 -1.74 0.40
C -1.29 -1.99 1.46
O -2.02 -1.15 1.93
C 0.81 0.47 0.96
C 0.79 1.97 0.73
O 0.49 0.17 2.31
H -1.40 0.33 -2.45
H 0.03 0.81 -3.35
H -0.48 1.74 -1.94
H 1.48 0.23 -1.43
H 0.54 -1.15 -1.91
H -1.08 0.18 0.01
H 0.69 -2.17 0.76
H -0.55 -2.36 -0.45
H -1.39 -3.04 1.77
H 1.83 0.10 0.84
H -0.23 2.35 0.86
H 1.13 2.23 -0.27
H 1.43 2.47 1.46
H -0.46 0.27 2.42

23
transition state, 34.0 kcal/mol above the reactant
C 0.07 0.95 -2.43
C 0.49 -0.26 -1.60
C -0.19 -0.34 -0.24
C -0.31 -1.77 0.30
C -0.73 -1.61 1.74
O -1.92 -1.12 2.00
C 0.57 0.37 0.89
C 0.45 1.87 0.95
O 0.05 -0.19 2.12
H -1.00 0.92 -2.63
H 0.58 0.96 -3.39
H 0.28 1.89 -1.93
H 1.57 -0.27 -1.47
H 0.25 -1.17 -2.16
H -1.19 0.08 -0.30
H 0.65 -2.28 0.23
H -1.06 -2.35 -0.23
H -0.31 -2.33 2.45
H 1.62 0.07 0.85
H -0.59 2.17 0.95
H 0.95 2.32 0.09
H 0.92 2.25 1.86
H -1.10 -0.09 2.22

23
product, -10.4 kcal/mol relative to the reactant
C 0.82 0.88 -2.35
C 0.62 -0.46 -1.64
C -0.18 -0.36 -0.35
C -0.37 -1.71 0.35
C -0.59 -1.30 1.78
O -1.94 -0.92 1.91
C 0.48 0.49 0.75
C -0.09 1.89 0.87
O 0.28 -0.21 1.99
H -0.14 1.35 -2.55
H 1.33 0.74 -3.30
H 1.41 1.56 -1.75
H 1.60 -0.90 -1.41
H 0.12 -1.16 -2.31
H -1.17 0.06 -0.57
H 0.55 -2.30 0.28
H -1.19 -2.30 -0.05
H -0.34 -2.05 2.53
H 1.56 0.54 0.59
H -1.16 1.84 1.06
H 0.08 2.46 -0.04
H 0.39 2.42 1.70
H -2.05 -0.52 2.78

Changing bonds at start, saddle and product (Å; atoms numbered as listed): O9-H23 0.96, 1.16, 2.47; C5-O9 2.93, 1.67, 1.40; O6-H23 2.17, 1.33, 0.96